Isomers by computed energy, kJ/mol (gas phase, electronic energies; best shapes found; from a machine-learned potential, ±2 kJ/mol)

isomer,energy
CC(=O)OCC(=O)CBr,0
CC(=O)OC/C(O)=C\Br,37
CC1(O)OC/C(=C\Br)O1,68
CC1(O)OC/C(=C/Br)O1,75
C=C1OCC(O)(CBr)O1,86
C=C(O)OCC(=O)CBr,118

---

isomer,energy
CC1=NC(O)CO1,0
CC1(NC=O)CO1,66
C=C(CO)/N=C/O,76
C/C(C=O)=N/CO,92
CC1(/N=C/O)CO1,101

---

isomer,energy
O=C(CCl)C[N+](=O)[O-],0
O=NOCC(=O)CCl,1
O=C(/C=[N+](/[O-])O)CCl,14
O=[N+]([O-])/C=C(/O)CCl,24
O=C(/C=[N+](\[O-])O)CCl,36
C=[N+]([O-])OC(=O)CCl,44
O=[N+]1CC([O-])(Cl)CO1,197

---

isomer,energy
CCC(=O)CCF,0
C/C(O)=C/CCF,34
C/C=C(\O)CCF,41